Calculated relative energies of isomers, kJ/mol (gas phase, no zero-point energy; best shapes found; machine-learned potential, ±3 kJ/mol)

isomer,energy
CC#CC1=C(C)OC(F)O1,0
C=C1OC(F)OC1=C=CC,23
C=C1O[C@@H](F)O[C@@H]1C#CC,30
C=C=C=C1O[C@H](F)O[C@H]1C,54
C=C=C=C1CCOC(F)O1,73
CC#C[C@@]12C[C@@H]1O[C@@H](F)O2,84
CC#CC1(OC(O)F)C=C1,191

isomer,energy
CC1=C(C)[C@@H](C)C[C@H](N=N)N1,0
C=C(C(C)=N)C(C)C/C=N/N,34
C=C(/C(C)=N/N)C(C)CC=N,36
C=C(/C(C)=N\N)C(C)CC=N,50
C=C1[C@@H](C)C[C@H]2N[C@]1(C)N2N,75